Loss of ammonia: 13 computed examples (gas phase, electronic energies; products apart; closed-shell steps only; machine-learned potential, ±0.6 kcal/mol)

(barrier, reaction energy; kcal/mol)
CC[C@@H]1O[C@H](C)N[C@]1(C)N | CC[C@@H]1O[C@H](C)N=C1C.N | 55.2 | 5.5
NN1C/C1=C\P | N.P/C=C1C=N\1 | 57.6 | -1.5
C=C(CBr)CC(N)NC | C=C(CBr)C/C=N\C.N | 62.6 | 13.7
C=C(N)C(=N)N | C=C(N)C#N.N | 63.6 | 13.5
C=C(CBr)CC(N)NC | C=C(/C=C/NC)CBr.N | 64.8 | 9.2
NC(N)NOCCl | N.N=CNOCCl | 65.9 | 14.1
CC(C)=C(Cl)CN | C=C(C)C(=C)Cl.N | 71.4 | 13.5
CC1(N)CCSC1=O | CC1=CCSC1=O.N | 71.6 | 10.8
CCC(C)(N)C1(C)CC1 | C/C=C(\C)C1(C)CC1.N | 76.7 | 13.9
C[C@@](N)(O)[C@H]1CN1 | C=C(O)C1CN1.N | 77.2 | 19.4
C/C=C1\CCSC1N | C=CC1=CSCC1.N | 77.5 | 11.4
CC(=O)[C@@H](O)C[C@@H](C)N | C=CCC(O)C(C)=O.N | 78.1 | 18.0
NOC1OCCN1O | N.O=C1OCCN1O | 79.4 | -50.4